Loss of fluoromethane, calculated (gas phase, electronic energies; products apart, ions in contact; closed-shell steps only)

reaction energy in kcal/mol
CCC#CC(C)(C)CF | C=C(C)C#CCC.CF | 24.8 ± 0.6
CNC(=C=C(C)N)CF | C=C(N)C#CNC.CF | 31.1 ± 0.6
C#CC(F)(SC)N(C)CSC | C#CC(=S)N(C)CSC.CF | 3.2 ± 0.8
[NH3+]CCF | C=[NH2+].CF | 31.5 ± 0.3
CO[C@@](F)(Br)[C@@H](Br)C(O)O | CF.O=C(Br)C(Br)C(O)O | 6.8 ± 0.7
CCC(C)(C)C(N)(CF)OC | CCC(C)(C)C(=N)OC.CF | 5.5 ± 0.8